Computed reactant, transition state and product (electronic energies, gas phase; ±0.6 kcal/mol)

C=C(C)/C(C)=N\CCC → CC/C=N\C(C)=C(C)C ([1,5] hydrogen shift)

Start (Å)
C -1.713 -0.929 -0.345
C -1.527 0.274 0.204
C -2.399 0.793 1.312
C -0.461 1.197 -0.297
C -0.951 2.457 -0.954
N 0.799 1.020 -0.200
C 1.339 -0.162 0.447
C 2.028 -1.054 -0.577
C 2.692 -2.255 0.076
H -1.084 -1.283 -1.150
H -2.506 -1.579 -0.002
H -3.135 0.048 1.604
H -2.926 1.697 1.005
H -1.797 1.052 2.184
H -1.668 2.226 -1.743
H -0.105 2.999 -1.368
H -1.459 3.096 -0.230
H 0.588 -0.740 0.992
H 2.088 0.183 1.163
H 2.761 -0.458 -1.122
H 1.289 -1.387 -1.310
H 1.957 -2.880 0.584
H 3.426 -1.937 0.817
H 3.206 -2.873 -0.659

Saddle point (Å), 36.9 kcal/mol above the start
C -0.840 -1.032 0.514
C -1.261 0.287 0.214
C -2.613 0.761 0.689
C -0.309 1.281 -0.119
C -0.758 2.678 -0.446
N 0.968 1.139 0.205
C 1.519 -0.087 0.389
C 1.789 -0.989 -0.801
C 2.183 -2.395 -0.375
H -0.448 -1.661 -0.277
H -1.473 -1.590 1.200
H -3.220 -0.079 1.017
H -3.154 1.262 -0.115
H -2.535 1.474 1.515
H -1.456 2.678 -1.283
H 0.106 3.284 -0.700
H -1.265 3.135 0.404
H 0.437 -0.776 0.946
H 2.369 -0.066 1.074
H 2.606 -0.536 -1.366
H 0.927 -0.997 -1.469
H 1.381 -2.885 0.178
H 3.058 -2.364 0.274
H 2.428 -3.014 -1.236

Product (Å), -1.9 kcal/mol from the start
C -1.041 -1.101 1.401
C -1.300 0.120 0.567
C -2.688 0.192 -0.001
C -0.358 1.056 0.372
C -0.506 2.335 -0.395
N 0.916 0.968 0.998
C 1.864 0.351 0.415
C 1.833 -0.378 -0.896
C 2.228 -1.842 -0.714
H -0.979 -1.997 0.777
H -1.868 -1.259 2.097
H -2.900 -0.709 -0.581
H -2.848 1.047 -0.650
H -3.427 0.229 0.802
H -1.523 2.511 -0.726
H 0.148 2.327 -1.269
H -0.193 3.170 0.231
H -0.122 -1.019 1.975
H 2.820 0.333 0.940
H 2.549 0.107 -1.565
H 0.844 -0.297 -1.345
H 1.512 -2.359 -0.076
H 3.210 -1.924 -0.249
H 2.267 -2.357 -1.671

Changing bonds at start, saddle and product (Å; atoms numbered as listed): C7-H18 1.09, 1.40, 2.87; C1-H18 2.67, 1.37, 1.09